Computed reactions and their energies (gas phase, no zero-point energy; reactants and products apart; ±0.5 kcal/mol)

**C/N=C(\C)COC**
* C=C(C)NC.C=O, energy change +10 kcal/mol
* C.C/N=C(\C)C=O, energy change -4 kcal/mol
* C=NC(=C)C.CO, energy change +16 kcal/mol

**CC1(PN)CO1**
* C/C(CO)=P\N, energy change -14 kcal/mol
* C=C(CO)PN, energy change -7 kcal/mol
* CC(=O)CPN, energy change -29 kcal/mol
* CC1(C[O-])[NH2+]P1, energy change +57 kcal/mol

**N#CC1CCC[SiH2]1**
* C1=CCCC[SiH2]N=1, energy change +19 kcal/mol
* N=C1[C@@H]2CCC[Si@H]12, energy change +41 kcal/mol
* CCCC(=[SiH2])C#N, energy change +38 kcal/mol
* N#CCCCC=[SiH2], energy change +41 kcal/mol

**C=CCC=C.NC=C=C=O**
* C=CCC(C)C(=C=O)C=N, energy change -32 kcal/mol

**NC=C=C=C=S.N[C@@H]1[C@H]2CS[C@@H]12**
* N[C@@H]1C2=C(C2=S)[C@H](N)[C@H]2CS[C@H]21, energy change -42 kcal/mol

**C/N=C(/CC(=O)OC)c1ccc(C#N)cc1**
* C=N/C(CC(=O)OC)=C1/C=CC(C#N)=CC1, energy change +30 kcal/mol